Lowest calculated barriers found (electronic energies, gas phase; products apart)

reaction, reaction energy, barrier (kcal/mol)
C[SiH]1OCN(N)/C(=C\N)O1 -> C[SiH]1OCN=C(C=N)O1.N | -20.1 ± 0.7 | 37.1 ± 2.1